Lowest calculated barriers found (electronic energies, gas phase; products apart; closed-shell steps only; ±0.03 eV)

Reactant: C#CCC(=O)OC#N
Product: C#CCC(=O)N=C=O
Barrier: 1.55 eV
Reaction energy: -1.04 eV

Reactant: C#CCC(=O)OC#N
Product: C#CC=C=O.N=C=O
Barrier: 1.68 eV
Reaction energy: 0.10 eV

Reactant: C#CCC(=O)OC#N
Product: N#COc1ccco1
Barrier: 3.43 eV
Reaction energy: -0.61 eV

Reactant: C#CCC(=O)OC#N
Product: N#COC1C=C=CO1
Barrier: 3.90 eV
Reaction energy: 2.54 eV

Reactant: C=C(C)CC(C)(C)C(=O)CCl
Product: C=C1COC(CCl)C(C)(C)C1
Barrier: 2.64 eV
Reaction energy: 0.03 eV

Reactant: C=C(C)CC(C)(C)C(=O)CCl
Product: CC1CO/C(=C/Cl)C(C)(C)C1
Barrier: 2.73 eV
Reaction energy: 0.08 eV

Reactant: C=C(C)CC(C)(C)C(=O)CCl
Product: C=C(C)CC(C)(C)/C(O)=C\Cl
Barrier: 2.83 eV
Reaction energy: 0.59 eV

Reactant: C=C(C)CC(C)(C)C(=O)CCl
Product: CC1=CC(O)(CCl)C(C)(C)C1
Barrier: 3.10 eV
Reaction energy: -0.49 eV

Reactant: C=C(C)CC(C)(C)C(=O)CCl
Product: CC1(CCl)CC(=O)C(C)(C)C1
Barrier: 3.22 eV
Reaction energy: -0.99 eV

Reactant: C=C(C)CC(C)(C)C(=O)CCl
Product: C=C(C)CC(C)C.O=C=CCl
Barrier: 3.89 eV
Reaction energy: 1.46 eV

Reactant: C[C@]1(O)CCCO[Si@@H]1O
Product: CC(=O)CCCO[Si-]=[OH+].[H][H]
Barrier: 2.94 eV
Reaction energy: 1.85 eV

Reactant: C[C@]1(O)CCCO[Si@@H]1O
Product: C.O=C1CCCO[SiH]1O
Barrier: 3.88 eV
Reaction energy: 0.59 eV

Reactant: C[C@]1(O)CCCO[Si@@H]1O
Product: CCCO[SiH](O)C(C)=O
Barrier: 3.92 eV
Reaction energy: 0.34 eV

Reactant: C/N=C(/C=O)C[SiH3]
Product: C/N=C1/CO[SiH2]C1
Barrier: 2.20 eV
Reaction energy: -1.36 eV

Reactant: C/N=C(/C=O)C[SiH3]
Product: CN[C]C[SiH3].[C-]#[O+]
Barrier: 2.54 eV
Reaction energy: 1.53 eV

Reactant: C/N=C(/C=O)C[SiH3]
Product: C=NC(=C)C=O.[SiH4]
Barrier: 2.62 eV
Reaction energy: 1.48 eV

Reactant: C/N=C(/C=O)C[SiH3]
Product: C/[NH+]=C(/C=O)C[SiH2-]
Barrier: 2.73 eV
Reaction energy: 1.02 eV